Loss of hydrogen sulfide, calculated (gas phase, no zero-point energy; closed-shell steps only; from a machine-learned potential, ±3 kJ/mol)

barrier in kJ/mol
C#CO/C(O)=C/C(S)COC | C#COC(=O)/C=C/COC.S | 108
COCOC1(S)C=CCN1 | COCOC1=NCC=C1.S | 108
C/C(N)=N/C(C)(C)S | CC(=N)N=C(C)C.S | 111
CC([SiH3])/C(N)=N/N(C)S | C/N=N/C(=N)C(C)[SiH3].S | 129
C=NC(O)(S)C(C)C | C=NC(=O)C(C)C.S | 180
C/C=C(/BN[SiH3])N(C)S | C=C/C(BN[SiH3])=N/C.S | 202
NC1(N)CC(=O)OC(S)(Cl)C1 | NC1(N)C=C(Cl)OC(=O)C1.S | 238
S[C@@H]1C=NCO[C@@H]1Cl | ClC1C=CN=CO1.S | 249
CPCC(C)(C)S | C=C(C)CPC.S | 271
C=COCCCSS | C=COCCC=S.S | 306
CC(=S)C(C)(O)CCS | C=CC(C)(O)C(C)=S.S | 307
C/C(S)=C(\C)C(N)CS | C=C(N)/C(C)=C(/C)S.S | 313